Easiest reactions found, calculated (gas phase, no zero-point energy; products apart; machine-learned potential, ±0.02 eV)

**CC#CC(C)(C)C=O**

| product | reaction energy (eV) | barrier (eV) | kind |
|---|---|---|---|
| CC(C)=C=C(C)C=O | -0.25 | 2.34 | [1,3] shift of a group |
| C=C=C1C(O)C1(C)C | 1.24 | 2.40 |  |
| CC1=C=C(C)C(C)O1 | 1.18 | 2.94 |  |
| CC1=C(C)C1(C)C=O | 0.43 | 3.45 |  |
| CC1=C[C@]2(C)C[C@@H]2O1 | -0.33 | 4.27 |  |

---

**C[C@H]1NN1[C@H](O)F**

| product | reaction energy (eV) | barrier (eV) | kind |
|---|---|---|---|
| CC1NN1C=O.F | 0.37 | 1.72 | loss of hydrogen fluoride |
| C/C=[NH+]/[N-]C(O)F | 0.25 | 1.82 | ring opening |
| CC1NN1.O=CF | 0.47 | 1.83 |  |
| CC1[NH2+]N1[C-](O)F | 3.15 | 3.17 | [1,3] hydrogen shift |

---

**PC[C@]1(Cl)[C@@H]2C[C@@]21Br**

| product | reaction energy (eV) | barrier (eV) | kind |
|---|---|---|---|
| C=C/C(Br)=C(/Cl)CP | -1.23 | 1.71 |  |
| C=C(Br)/C=C(\Cl)CP | -1.22 | 2.00 |  |